Loss of hydrogen chloride: 4 computed examples (gas phase, electronic energies; products apart; closed-shell steps only; machine-learned potential, ±0.6 kcal/mol)

barrier, reaction energy in kcal/mol
CC(O)(Cl)N(N)C(N)=O | CC(=O)N(N)C(N)=O.Cl | 17 | 0
NCC(Cl)NNO | Cl.NC/C=N/NO | 26 | 13
N[C@]1(C=S)OCC[C@]1(F)Cl | Cl.NC1(C=S)OCC=C1F | 58 | 23
C[C@H](P)[C@H](Cl)[C@@H](N)F | CC(P)/C=C(/N)F.Cl | 64 | 19